Lowest calculated barriers found (gas phase, no zero-point energy; relative to the pair in contact; products in contact; closed-shell steps only)

C=C1CCC1[N+](=O)[O-].CC#[O+]

| product | barrier (eV) | reaction energy (eV) | kind |
|---|---|---|---|
| C=C1CCC1[N+](=O)OC(C)=O | 0.40 ± 0.03 | 0.24 ± 0.03 | addition |

* * *

C#CCC1=CC(=O)NC1=O.C=[N+]([O-])[O-]

| product | barrier (eV) | reaction energy (eV) | kind |
|---|---|---|---|
| C#CC1(CO[N+](=C)[O-])C=C([O-])NC1=O | 2.58 ± 0.04 | 0.62 ± 0.04 |  |

* * *

COC[O-].OO

| product | barrier (eV) | reaction energy (eV) | kind |
|---|---|---|---|
| COO.[O-]CO | 3.06 ± 0.02 | 0.71 ± 0.01 |  |